Computed reactions, easiest found (gas phase, no zero-point energy; products apart; from a machine-learned potential, ±0.6 kcal/mol)

Start: C=CN(CO)CCCl
  C/C=N/CCCl.C=O   barrier 36.1 kcal/mol, reaction energy +14.3 kcal/mol  (loss of formaldehyde)
  C=CNCCCl.C=O   barrier 48.7 kcal/mol, reaction energy +18.8 kcal/mol  (loss of formaldehyde)
  C/C=N\CCCl.C=O   barrier 54.5 kcal/mol, reaction energy +17.7 kcal/mol  (loss of formaldehyde)
  C/C=N/CO.C=CCl   barrier 57.6 kcal/mol, reaction energy +19.3 kcal/mol
  C/C=N\CO.C=CCl   barrier 68.1 kcal/mol, reaction energy +22.1 kcal/mol